Retro-[2+2] cycloaddition, calculated barrier and reaction energy (gas phase, no zero-point energy; products apart, ions in contact; closed-shell steps only; machine-learned potential)

(barrier, reaction energy; kJ/mol)
CN[C@]1(C)OB(C)[C@@H]1COC | CB=O.CN/C(C)=C\COC | 65 ± 3 | 12 ± 3
C=NC1(Cl)CCO1 | C=C.C=NC(=O)Cl | 245 ± 2 | 8 ± 2
NC=C=C1CCP1 | C=C.NC=C=C=P | 223 ± 9 | 110 ± 2
OCC1NCO1 | C=N.O=CCO | 157 ± 2 | 9 ± 2
C=C1[C@@H](N)O[C@H]1NN | C=C=CNN.NC=O | 183 ± 2 | 41 ± 2
CC1(N)CC(=S)O1 | C=C=S.CC(N)=O | 176 ± 2 | 51 ± 2
C[SiH2][C@H]1C(C)=N[C@H]1C | C/C=C\[SiH2]C.CC#N | 285 ± 2 | 3 ± 2
O=C1ONC1(O)Cl | N=C(O)Cl.O=C=O | 143 ± 2 | -280 ± 2
CC1(/C(Cl)=N/N)CCS1 | C=C.CC(=S)/C(Cl)=N/N | 265 ± 9 | 103 ± 3
FC1(C2CCO2)CC1 | C=C.O=CC1(F)CC1 | 261 ± 2 | 28 ± 2
COC[O+](C)CC1CCC1 | C=C.C=CC[O+](C)COC | 264 ± 9 | 75 ± 2
CC1(CC=N)CCS1 | C=C(C)CC=N.C=S | 229 ± 9 | 130 ± 2